Calculated relative energies of isomers, kcal/mol (gas phase, no zero-point energy; best shapes found; machine-learned potential, ±0.6 kcal/mol)

CC1(C)CPC(C)(S)N1 < CC(=S)NC(C)(C)CP < C=C(S)NC(C)(C)CP < C=C([S-])[NH2+]C(C)(C)CP
0, 1, 21, 34

O=C1CCC(O)(F)S1 < O=C1CCC(F)(S)O1 < O=C(F)CCC(O)=S < O=C(O)CCC(F)=S < OC1(F)CCC(=S)O1 < OC1(O)CC=C(F)S1 < OC1=CCC(F)(S)O1
0, 2, 3, 4, 5, 25, 26

C=C([C@@H](C)N)[C@@](C)(Cl)[C@@H](C)Br < C=C([C@@H](C)[C@@](C)(Cl)Br)[C@@H](C)N < C[C@H]([C@@]1(C)N[C@@H]1C)[C@@](C)(Cl)Br
0, 2, 9

C=C[SiH](C)NC < C/C=[Si](\C)NC < CN[Si@@H]1C[C@H]1C < CCC/[SiH]=N/C
0, 19, 21, 29